[R]c1ccc[nH]1 with ammonium (hydrogen transfer between molecules): calculated barriers for 11 substituents R (electronic energies, gas phase; relative to the pair in contact; products in contact; lowest routes found; machine-learned potential)

R = propynyl: CC#Cc1ccc[nH]1.[NH4+] → CC#CC1=[NH+]CC=C1.N

R,barrier / kcal/mol,reaction energy / kcal/mol
4-cyanophenyl,13.1 ± 1.0,+3.5 ± 1.0
bromo,13.9 ± 0.5,+6.2 ± 0.5
propargyl,18.0 ± 0.6,+7.1 ± 0.6
chloro,13.3 ± 0.5,+5.5 ± 0.5
amino,8.4 ± 0.5,-9.4 ± 0.5
trifluoromethoxy,15.9 ± 0.8,+5.2 ± 0.8
hydroxy,8.7 ± 0.5,-3.9 ± 0.5
fluoro,11.4 ± 0.5,+2.8 ± 0.5
cyclobutyl,12.8 ± 0.7,+1.1 ± 0.7
trifluoromethyl,20.7 ± 0.7,+16.1 ± 0.7
propynyl,13.2 ± 0.7,+4.0 ± 0.6